Isomers by computed energy, kJ/mol (gas phase, electronic energies; best shapes found; ±2 kJ/mol)

isomer,energy
Nn1ccc(=O)cc1,0
O=C1C=CN2NC2C1,117
[NH3+]n1[c-]cc(=O)cc1,319